Lowest calculated barriers found (electronic energies, gas phase; products apart; from a machine-learned potential)

# CCCC(C)/C(N)=N\O

| product | barrier (kcal/mol) | reaction energy (kcal/mol) |
|---|---|---|
| CCCC(C)C(=N)NO | 49.7 ± 0.6 | 6.4 ± 0.6 |
| CCCCC.N=C=NO | 105.3 ± 0.6 | 36.7 ± 0.6 |

# CC(=O)N[SiH2]OCOC(C)=O

| product | barrier (kcal/mol) | reaction energy (kcal/mol) |
|---|---|---|
| CC(=O)N[Si@@H]1OCO[C@@H](C)O1 | 39.8 ± 0.8 | -23.7 ± 0.8 |
| C.CC(=O)OCO[SiH2]N=C=O | 89.6 ± 0.8 | 7.9 ± 0.8 |
| CC(=O)OCO[SiH](N)C(C)=O | 116.9 ± 0.8 | 13.1 ± 0.8 |

# O=[N+]([O-])CO[SiH3]

| product | barrier (kcal/mol) | reaction energy (kcal/mol) |
|---|---|---|
| C=O.O=NO[SiH3] | 31.9 ± 0.5 | 18.3 ± 0.4 |
| O=[NH+]CO[SiH2][O-] | 52.4 ± 0.4 | -14.6 ± 0.4 |
| O=NOCO[SiH3] | 54.4 ± 0.5 | -1.0 ± 0.4 |
| O=NCO[SiH2]O | 55.2 ± 2.1 | -47.6 ± 0.4 |
| [O-]/[N+](O)=C\O[SiH3] | 67.4 ± 0.4 | 11.6 ± 0.4 |